Lowest calculated barriers found (electronic energies, gas phase; products apart)

O=CC1(O)CCS1
→ O=C1CCSC1O: energy change -13.3 ± 0.5 kcal/mol, activation energy 18.7 ± 0.5 kcal/mol
→ C=C(O)C=O.C=S: energy change 26.1 ± 0.5 kcal/mol, activation energy 44.8 ± 2.1 kcal/mol
→ O=CC(=O)CCS: energy change -2.5 ± 0.5 kcal/mol, activation energy 48.3 ± 2.1 kcal/mol
→ C=C.O=CC(O)=S: energy change 19.2 ± 0.5 kcal/mol, activation energy 60.0 ± 2.1 kcal/mol